Computed activation energies (electronic energies, gas phase; relative to separate molecules; closed-shell steps only; from a machine-learned potential)

C=C(C)OSC(C)=O
  CC(=O)COC(C)=S   barrier 1.59 ± 0.02 eV
  CC(=S)OC1(C)CO1   barrier 2.13 ± 0.09 eV
  C=C1OC(C)(C)OS1   barrier 2.19 ± 0.03 eV
  C=C(C)OSC(=C)O   barrier 2.92 ± 0.02 eV

* * *

N#[N+]c1cccc(S)c1
  N#[N+]C1=CC(=S)CC=C1   barrier 3.06 ± 0.04 eV
  N#N.SC1=C=CC=C[CH+]1   barrier 3.16 ± 0.04 eV
  N#[N+]C1=CC(=S)C=CC1   barrier 3.97 ± 0.03 eV

* * *

CC(C)C(=O)C=C=O
  CC(C)C1=CC(=O)O1   barrier 0.73 ± 0.01 eV
  CC(C)C(O)=C=C=O   barrier 2.20 ± 0.02 eV
  CC1(C)O/C1=C/C=O   barrier 2.29 ± 0.01 eV
  C=CC.O=C=CC=O   barrier 2.69 ± 0.01 eV
  CC1CC(=O)CC1=O   barrier 2.85 ± 0.01 eV
  CC(C)=C(O)C=C=O   barrier 3.03 ± 0.01 eV
  C=C=O.CC(C)=C=O   barrier 3.40 ± 0.01 eV
  CC(C)C(=O)C#CO   barrier 4.24 ± 0.01 eV

* * *

C=CC#C[SiH](C)CN
  C=CC=C=[SiH]C.C=N   barrier 2.66 ± 0.03 eV
  CC=C=C=[Si](C)CN   barrier 2.67 ± 0.02 eV
  C[SiH]1C#CCCNC1   barrier 2.73 ± 0.02 eV
  CC=C=C1C[SiH]1CN   barrier 3.26 ± 0.09 eV
  C=CC1=C[SiH](C)CN1   barrier 3.70 ± 0.02 eV

* * *

O=C1CCC12CCCN2
  C=C.O=C=C1CCCN1   barrier 2.22 ± 0.03 eV
  O=CCCC1=NCCC1   barrier 2.41 ± 0.09 eV
  N=CCCC1=C(O)CC1   barrier 3.30 ± 0.03 eV
  OC1=CCC12CCCN2   barrier 3.62 ± 0.03 eV
  C=NC1(CC)CCC1=O   barrier 4.65 ± 0.03 eV

* * *

CN(C)/C=C/[N+](=O)O[N+](=O)[O-]
  CN(C)/C=C/[N+](=O)[O-].O=[N+]=O   barrier 1.16 ± 0.03 eV
  C[N+](C)=C=CN(O)O[N+](=O)[O-]   barrier 1.80 ± 0.03 eV
  CN(C)C=C=[N+](O)O[N+](=O)[O-]   barrier 2.64 ± 0.03 eV

* * *

C[C@@H](CO)[C@@H](C#N)CF
  C=C(C#N)C(C)CO.F   barrier 2.75 ± 0.03 eV
  C[C@H]1COC(=N)[C@H]1CF   barrier 2.80 ± 0.03 eV
  C=C(C)C(C#N)CF.O   barrier 3.18 ± 0.03 eV
  C/C=C\O.N=C=CCF   barrier 3.27 ± 0.03 eV
  CC(CO)C(=C=N)CF   barrier 4.13 ± 0.03 eV
  C=O.CCC(C#N)CF   barrier 4.23 ± 0.03 eV
  C[C@@H](O)C[C@@H](C#N)CF   barrier 4.32 ± 0.03 eV
  C[C@@H](CO)[C@H]1C(=N)[C@@H]1F   barrier 5.05 ± 0.03 eV

* * *

C=C1B2C=C21.PC1=C(Cl)P(S)N1
  PC12[NH+]=P1(S)C2(Cl)CC1=[B-]2C=C21   barrier 0.97 ± 0.10 eV
  PC1=C(Cl)P(S)N1CC1=C2CB21   barrier 2.39 ± 0.04 eV